Isomers, calculated energies in kJ/mol (gas phase, electronic energies; best shapes found; machine-learned potential, ±4 kJ/mol)

isomer,energy
C/C(=C/C(=O)O)CC1C=CSC1=N,0
C=C(C)C(Nc1cccs1)C(=O)O,2
C=C1C[C@@]2(CC=CS2)N[C@@H]1C(=O)O,24
C=C1C[C@@H]2C=CS[C@H]2N[C@H]1C(=O)O,25
C=C(C)[C@@H]1N[C@@H]2SC=C[C@H]2OC1=O,94

isomer,energy
NC(C(=O)O)C(=O)O,0
NC(C(=O)O)=C(O)O,12
NC1C(=O)OC1(O)O,85
O=C(O)C1NC1(O)O,131